Calculated relative energies of isomers, kcal/mol (gas phase, no zero-point energy; best shapes found; from a machine-learned potential, ±0.6 kcal/mol)

C=C=C(C=C)C(C)=O < C=C(C#CC)CC=O < C=COC(=C)C#CC < C=C=C=C(C)OC=C < C[C@@]12C#CCC[C@@H]1O2
0.0, 5.6, 23.0, 30.1, 46.1

C=C/N=C(\Br)C1CC1 < C=C/N=C(/Br)C1CC1 < C=C=N/C(Br)=C/CC < C#C/N=C(/Br)CCC
0.0, 5.8, 10.2, 14.9

CP1CCOC=C1S < CCP(C)C(=S)C=O < CP1CCOCC1=S < C=C(S)P(C)CC=O < C/P=C/COCC=S
0.0, 2.9, 3.2, 4.4, 33.6

COCC(N)C(C)=N < C=C(N)C(N)COC < COC[C@@H]1N[C@]1(C)N < C=C([NH3+])[C-](N)COC < C=C(N)C([NH3+])[CH-]OC
0.0, 3.1, 16.1, 58.2, 68.2

C[C@@H]1CCO[C@@]1(C)S < C[C@@H]1CCOC[C@@H]1S < CC(=S)C(C)CCO < C=C(S)C(C)CCO
0.0, 1.3, 8.0, 13.6

C/C=C(/C)P(N)F < C=C(CC)P(N)F < C=C(CC)NPF < CCC1(C)NP1F ≈ CCC(=N)P(C)F < CC/C(C)=[NH+]\[P-]F
0.0, 1.3, 10.5, 11.8, 11.8, 30.8